Loss of ammonia, calculated (gas phase, electronic energies; closed-shell steps only; machine-learned potential, ±0.6 kcal/mol)

barrier in kcal/mol
C=C(S)C(C)(N)O → C=C(S)C(C)=O.N: 40.3
C=C(F)/C(C)=C/CN → C=CC(=C)C(=C)F.N: 53.9
C[C@@H](N)[Si@](C)(Br)[C@@](C)(O)F → C=C[Si@](C)(Br)[C@@](C)(O)F.N: 71.4
CC(S)SN → CC(=S)S.N: 56.8
CC(C)(O)C(N)(N)S → CC(C)(O)C(=N)S.N: 55.5
CC#CNC(N)(N)CC → CC#CN/C(N)=C/C.N: 76.4
NC(=O)B1CC1N → N.NC(=O)B1C=C1: 42.3
COC=C=C(N)O → COC=C=C=O.N: 40.9
CCC(=O)C(CN)OC → C=C(OC)C(=O)CC.N: 61.7
B/C(S)=C(\C)C(C)(C)N → B/C(S)=C(\C)C(=C)C.N: 71.1